Calculated reactions, lowest barriers found (electronic energies, gas phase; products apart; machine-learned potential)

reaction, barrier, reaction energy (kcal/mol)
N=C1CN1C=C=O -> [O-]C1=C[N+]2=C(C2)N1 | 9.0 ± 0.5 | -3.8 ± 0.5
N=C1CN1C=C=O -> O=C1C=NC[C]N1 | 30.1 ± 0.6 | -20.9 ± 0.6
CO[C@@](N)(O)[C@H](C)N=O -> C/C=N/O.COC(N)=O | 19.4 ± 0.6 | -26.1 ± 0.6
CO[C@@](N)(O)[C@H](C)N=O -> C/C=N/O.COC(=N)O | 24.7 ± 0.7 | -8.2 ± 0.6
CO[C@@](N)(O)[C@H](C)N=O -> C/C=N\O.COC(N)=O | 27.9 ± 0.6 | -26.0 ± 0.6
CO[C@@](N)(O)[C@H](C)N=O -> CC(N=O)C(N)=O.CO | 40.5 ± 0.6 | -1.6 ± 0.6
CO[C@@](N)(O)[C@H](C)N=O -> COC(=N)C(C)N=O.O | 52.7 ± 0.6 | 7.1 ± 0.6
CC(C)=C(O)C(=O)C1CCO1 -> C=C(C)/C(O)=C(\O)C1CCO1 | 34.4 ± 0.5 | 10.3 ± 0.5
CC(C)=C(O)C(=O)C1CCO1 -> C=CC(=O)C(O)=C(C)C.C=O | 59.4 ± 2.0 | 8.7 ± 0.4
CC(C)=C(O)C(=O)C1CCO1 -> CC(C)C(=O)C(=O)C1CCO1 | 70.6 ± 0.5 | -3.5 ± 0.5